Easiest reactions found, calculated (electronic energies, gas phase; products apart; ±0.5 kcal/mol)

CSCC(=O)C(=N)O
- CSCC1(O)NC1=O: barrier 45 kcal/mol; ΔE = 30 kcal/mol
- C=C(O)C(=N)O.C=S: barrier 45 kcal/mol; ΔE = 34 kcal/mol
- CS/C=C(/O)C(=N)O: barrier 70 kcal/mol; ΔE = 10 kcal/mol
- CSCC(=O)C#N.O: barrier 71 kcal/mol; ΔE = 15 kcal/mol
- CSCC=O.N=C=O: barrier 89 kcal/mol; ΔE = 7 kcal/mol
- NC1(O)CSCC1=O: barrier 91 kcal/mol; ΔE = -6 kcal/mol

* * *

C[SiH2]C1=C(C)C(O)=CC1
- C[SiH2]C1C=CC(O)=C1C: barrier 31 kcal/mol; ΔE = 0 kcal/mol
- C[SiH2]C1=CCC(O)=C1C: barrier 33 kcal/mol; ΔE = 2 kcal/mol
- C[SiH2]C12CCC(O)=C1C2: barrier 127 kcal/mol; ΔE = 50 kcal/mol

* * *

C=CC(CN)[SiH2]F
- NC/C=C/C[SiH2]F: barrier 39 kcal/mol; ΔE = -1 kcal/mol
- C=CC=C.N[SiH2]F: barrier 40 kcal/mol; ΔE = -6 kcal/mol
- C/C=C/[SiH2]F.C=N: barrier 50 kcal/mol; ΔE = 20 kcal/mol
- C=CC(=C)[SiH2]F.N: barrier 57 kcal/mol; ΔE = 11 kcal/mol
- F[SiH2]C1CCNC1: barrier 66 kcal/mol; ΔE = -9 kcal/mol
- C[C@@H]1NC[C@H]1[SiH2]F: barrier 75 kcal/mol; ΔE = 7 kcal/mol
- C[C@@H]1NC[C@@H]1[SiH2]F: barrier 77 kcal/mol; ΔE = 7 kcal/mol
- C=CC[SiH2]F.C=N: barrier 98 kcal/mol; ΔE = 21 kcal/mol

* * *

S=C=C1CC12CN2
- SC#CCC1=NC1: barrier 24 kcal/mol; ΔE = -4 kcal/mol
- N=C1CC#CSC1: barrier 47 kcal/mol; ΔE = -13 kcal/mol
- N=C1CC(=C=S)C1: barrier 48 kcal/mol; ΔE = -35 kcal/mol
- S=C=CCC1=NC1: barrier 49 kcal/mol; ΔE = -17 kcal/mol
- SC#CCC1=CN1: barrier 57 kcal/mol; ΔE = 30 kcal/mol
- CC(=C=S)C1=NC1: barrier 86 kcal/mol; ΔE = -23 kcal/mol